Calculated start, saddle point and product (electronic energies, gas phase; machine-learned potential, ±3 kJ/mol)

CC1(CCN)NCCO1 → C/C(CCN)=N\CCO

Reactant (Å):
C 0.02 -0.02 -1.72
C 0.17 -0.27 -0.23
C 0.67 0.94 0.53
C -0.25 2.15 0.45
N 0.19 3.31 1.22
N 1.03 -1.42 -0.01
C 0.15 -2.58 -0.19
C -1.28 -2.03 0.06
O -1.10 -0.65 0.33
H -0.75 0.72 -1.91
H -0.26 -0.94 -2.24
H 0.96 0.33 -2.14
H 0.78 0.66 1.58
H 1.66 1.20 0.15
H -1.25 1.88 0.79
H -0.35 2.48 -0.59
H 1.12 3.59 0.94
H 0.25 3.07 2.21
H 1.33 -1.39 0.96
H 0.24 -2.97 -1.20
H 0.42 -3.37 0.51
H -1.91 -2.17 -0.81
H -1.76 -2.48 0.93

Transition state (Å), 223 kJ/mol above it:
C 0.40 -0.27 -1.86
C 0.76 -0.30 -0.42
C 1.25 0.93 0.25
C 0.09 1.96 0.31
N 0.40 3.15 1.07
N 0.54 -1.35 0.29
C -0.44 -2.38 -0.01
C -1.82 -1.67 0.42
O -1.58 -0.64 1.25
H -0.66 -0.03 -1.93
H 0.56 -1.23 -2.35
H 0.96 0.51 -2.38
H 1.56 0.70 1.26
H 2.09 1.35 -0.30
H -0.78 1.46 0.74
H -0.17 2.26 -0.71
H 1.27 3.58 0.77
H 0.48 2.94 2.05
H 0.55 -1.17 1.29
H -0.40 -2.67 -1.05
H -0.21 -3.24 0.62
H -2.33 -1.39 -0.53
H -2.42 -2.50 0.85

Product (Å), at 24 kJ/mol:
C 0.66 -0.68 -1.66
C 0.45 -0.16 -0.26
C 1.18 1.09 0.13
C 0.58 2.32 -0.57
N 1.25 3.58 -0.30
N -0.33 -0.70 0.59
C -1.08 -1.89 0.21
C -2.06 -2.21 1.31
O -1.39 -2.36 2.55
H -0.27 -0.62 -2.24
H 0.95 -1.73 -1.64
H 1.42 -0.11 -2.18
H 1.11 1.21 1.21
H 2.23 1.00 -0.15
H -0.46 2.42 -0.27
H 0.58 2.16 -1.65
H 2.22 3.54 -0.59
H 1.25 3.77 0.69
H -0.82 -1.59 2.62
H -1.61 -1.75 -0.74
H -0.39 -2.74 0.09
H -2.80 -1.40 1.37
H -2.59 -3.14 1.11

Bond lengths, start to saddle to product (Å; atoms in order): C2-O9 1.44, 2.90, 4.01; N6-H19 1.01, 1.02, 2.27; O9-H19 2.62, 2.20, 0.96